Calculated reactions, lowest barriers found (gas phase, electronic energies; reactants and products apart; closed-shell steps only; from a machine-learned potential)

Reactions of COC/C=N\S
1. C=CN=S.CO; activation energy 173 ± 2 kJ/mol   reaction energy 117 ± 9 kJ/mol  (loss of methanol)

Reactions of CP(C)[C@@H]1[C@@H]2[C@H](C(N)=O)[C@@H]21
1. CP(C)[C@@H]1C[C@@H]1[C@H]1OC1=N; activation energy 193 ± 3 kJ/mol   reaction energy 63 ± 3 kJ/mol

Reactions of C[C@@H]1NO[C@@H]1S.NC(=O)N=O
1. C[C@@H]1NO[C@@H]1S/[N+]([O-])=C(/N)O; activation energy 86 ± 9 kJ/mol   reaction energy -42 ± 9 kJ/mol  (addition)
2. C[C@@H]1NO[C@@H]1SO/N=C(/N)O; activation energy 108 ± 9 kJ/mol   reaction energy -50 ± 9 kJ/mol  (addition)
3. C[C@H](N[O-])[C@@H](S)[N+](=O)C(N)=O; activation energy 137 ± 9 kJ/mol   reaction energy -122 ± 9 kJ/mol

Reactions of CC(=O)[C@H]1[C@H]2[C@H](OC(F)(F)F)[C@@H]12
1. CC(=O)/C=C/C=C/OC(F)(F)F; activation energy 214 ± 9 kJ/mol   reaction energy -127 ± 4 kJ/mol
2. CC(=O)C1C=C(OC(F)(F)F)C1; activation energy 275 ± 4 kJ/mol   reaction energy -80 ± 4 kJ/mol

Reactions of N#C[S+]1[BH2-]C1.O=CN=C=C=S
1. S=C=C1N=COC([S+]2[BH2-]C2)=N1; activation energy 58 ± 9 kJ/mol   reaction energy -177 ± 9 kJ/mol  ([4+2] cycloaddition)
2. N#C[S+]1[BH2-]CSC1=C=NC=O; activation energy 115 ± 9 kJ/mol   reaction energy -157 ± 9 kJ/mol

Reactions of CC(P)C#N.CC1CP1O
1. C[C@@H]1CP1OC(=N)[C@@H](C)P; activation energy 197 ± 3 kJ/mol   reaction energy -34 ± 3 kJ/mol  (addition)
2. C[C@@H](P)C(=N)OP1C[C@@H]1C; activation energy 209 ± 3 kJ/mol   reaction energy -39 ± 3 kJ/mol  (addition)

Reactions of C=C(CCC)/C(N)=N/CO
1. C=NC(=N)C(=C)CCC.O; activation energy 141 ± 3 kJ/mol   reaction energy 78 ± 3 kJ/mol  (loss of water)
2. NC(NCO)=C1CCCC1; activation energy 296 ± 3 kJ/mol   reaction energy -24 ± 3 kJ/mol

Reactions of CC(C)C(=S)CP
1. CC(C)=C(S)CP; activation energy 224 ± 2 kJ/mol   reaction energy 15 ± 2 kJ/mol  ([1,3] hydrogen shift)
2. CC(C)/C(S)=C/P; activation energy 247 ± 2 kJ/mol   reaction energy 16 ± 2 kJ/mol  ([1,3] hydrogen shift)
3. CCC.S=C1CP1; activation energy 326 ± 2 kJ/mol   reaction energy 140 ± 2 kJ/mol

Reactions of O=[N+]([O-])[C@@H]1[C@@H]2[C@H](CF)[C@@H]21
1. O=[N+]([O-])/C=C\C=C\CF; activation energy 206 ± 3 kJ/mol   reaction energy -115 ± 3 kJ/mol

Reactions of CO/C=C(\CO)C(C)(C)CO
1. C=O.CO/C=C\C(C)(C)CO; activation energy 305 ± 2 kJ/mol   reaction energy 83 ± 2 kJ/mol  (loss of formaldehyde)
2. COCC1(C(C)(C)CO)CO1; activation energy 318 ± 2 kJ/mol   reaction energy 58 ± 2 kJ/mol
3. C=O.CO/C=C/C(C)(C)CO; activation energy 374 ± 2 kJ/mol   reaction energy 83 ± 2 kJ/mol  (loss of formaldehyde)
4. C=O.CO/C=C(\CO)C(C)C; activation energy 395 ± 2 kJ/mol   reaction energy 89 ± 2 kJ/mol  (loss of formaldehyde)

Reactions of C[C@@]1(O)CN[C@@](C)(CN)O1
1. CC(=O)CNC(C)(O)CN; activation energy 177 ± 3 kJ/mol   reaction energy 22 ± 3 kJ/mol
2. C=C(CN)NCC(C)(O)O; activation energy 231 ± 3 kJ/mol   reaction energy 55 ± 3 kJ/mol
3. CNC(C)(CN)OC(C)=O; activation energy 354 ± 3 kJ/mol   reaction energy -2 ± 3 kJ/mol
4. C.CC1(CN)NCC(=O)O1; activation energy 368 ± 3 kJ/mol   reaction energy 6 ± 3 kJ/mol  (loss of methane)

Reactions of c1ccc([C@@H]2[C@@H]3[C@@H](C4CC4)[C@H]23)cc1
1. C1=CC/C(=C\C2C=C2C2CC2)C=C1; activation energy 282 ± 2 kJ/mol   reaction energy 132 ± 2 kJ/mol